Calculated reactions, lowest barriers found (gas phase, no zero-point energy; products apart; closed-shell steps only)

From C=C/C=C(/Cl)CSC

| product | barrier (kJ/mol) | reaction energy (kJ/mol) |
|---|---|---|
| C=CCC(=C)Cl.C=S | 203 ± 2 | +128 ± 2 |
| C=CC1C(Cl)C[S+]1[CH2-] | 252 ± 9 | +198 ± 2 |

From OC[C@@H]1O[C@H]1C(F)F

| product | barrier (kJ/mol) | reaction energy (kJ/mol) |
|---|---|---|
| O/C=C/C(O)C(F)F | 283 ± 2 | -56 ± 2 |
| C=CO.O=CC(F)F | 284 ± 2 | +31 ± 2 |
| O/C=C\C(O)C(F)F | 294 ± 2 | -74 ± 2 |
| OCC(O)C=C(F)F | 328 ± 2 | -27 ± 2 |
| F.OCC1O/C1=C\F | 347 ± 2 | +136 ± 2 |
| C=C1OC1C(F)F.O | 354 ± 2 | +85 ± 2 |
| C=COC(O)C(F)F | 364 ± 2 | -27 ± 2 |
| C=O.FC(F)C1CO1 | 390 ± 2 | +96 ± 2 |